Computed reactions and their energies (electronic energies, gas phase; closed-shell steps only; ±0.6 kcal/mol)

**CC/C(S)=C1\C=NC1=S**
1. CCC(=S)C1=CNC1=S; reaction energy 0.2 kcal/mol  ([1,5] hydrogen shift)
2. SC1=NC=C1C1(S)CC1; reaction energy 42.7 kcal/mol
3. C/C=C(/S)C1=CNC1=S; reaction energy 5.6 kcal/mol  ([1,5] hydrogen shift)
4. S=C1NC=C1C1(S)CC1; reaction energy 15.9 kcal/mol